Lowest calculated barriers found (gas phase, electronic energies; closed-shell steps only; machine-learned potential, ±0.6 kcal/mol)

Start: NN1[SiH2][C@@H]2CCB1[C@@H]2CCl
  [NH3+]N1[SiH-][C@@H]2CCB1[C@@H]2CCl   barrier 49 kcal/mol, energy change 43 kcal/mol
Start: C=CC/C(=N\CC#CC)OC
  C=CCC1(OC)N=CC=C1C   barrier 73 kcal/mol, energy change -26 kcal/mol
Start: CC1C=C(O)/C1=C/F
  C/C=C/C(O)=C=CF   barrier 41 kcal/mol, energy change 6 kcal/mol
  CC1CC(=O)/C1=C/F   barrier 68 kcal/mol, energy change -15 kcal/mol
  C[C@@H]1[C@H]2C(=O)[C@@]12CF   barrier 69 kcal/mol, energy change 9 kcal/mol
  CC(C=C=O)/C=C\F   barrier 79 kcal/mol, energy change -11 kcal/mol
  CC1=CC(O)=C1CF   barrier 85 kcal/mol, energy change 31 kcal/mol
Start: CO/C(Cc1ccc(Cl)cc1)=N/CBr
  CO[C@@]1(/N=C/Br)C[C@@]12C=CC(Cl)=CC2   barrier 65 kcal/mol, energy change 51 kcal/mol